Lowest calculated barriers found (electronic energies, gas phase; products apart; ±0.6 kcal/mol)

reactant: C/C=C(/OC(O)S)SC
product: CCC(=O)SC.OC=S
barrier: 22.8 kcal/mol
reaction energy: -15.2 kcal/mol

reactant: C/C=C(/OC(O)S)SC
product: CCC(=O)SC.O=CS
barrier: 25.3 kcal/mol
reaction energy: -16.2 kcal/mol

reactant: C/C=C(/OC(O)S)SC
product: C/C=C(/O)SC.OC=S
barrier: 36.0 kcal/mol
reaction energy: 5.1 kcal/mol

reactant: C/C=C(/OC(O)S)SC
product: C/C=C(/OC=O)SC.S
barrier: 36.5 kcal/mol
reaction energy: -0.5 kcal/mol

reactant: C/C=C(/OC(O)S)SC
product: C/C=C(/O)SC.O=CS
barrier: 40.6 kcal/mol
reaction energy: 4.2 kcal/mol

reactant: C/C=C(/OC(O)S)SC
product: C/C=C(/OC=S)SC.O
barrier: 42.2 kcal/mol
reaction energy: 8.8 kcal/mol